Isomers, calculated energies in kcal/mol (gas phase, no zero-point energy; best shapes found; from a machine-learned potential)

| isomer | energy |
|---|---|
| CCC(=N)C(C)CS | 0.0 |
| CCC(N)(C=S)CC | 4.9 ± 0.6 |
| CC[C@@]1(N)[C@H](C)[C@H]1S | 11.7 ± 0.6 |
| CCC(=[NH2+])C(C)C[S-] | 36.9 ± 0.6 |

---

| isomer | energy |
|---|---|
| COC([O-])(CC(C)=O)CC1CC1 | 0.0 |
| COC(C)([O-])CC(=O)CC1CC1 | 3.4 ± 0.5 |
| COC(O)(/C=C(\C)[O-])CC1CC1 | 9.3 ± 0.5 |
| [CH2-]/C=C/CC(O)(CC(C)=O)OC | 13.8 ± 0.5 |
| COC1(CC(C)=O)C[CH-]CCO1 | 33.8 ± 2.1 |
| COC(O)([CH-]C1CC1)CC(C)=O | 37.2 ± 0.6 |

---

| isomer | energy |
|---|---|
| C[C@@H](Cl)[C@@]12CNN[C@@H]1S2 | 0.0 |
| C/C(Cl)=C1/CNNC1S | 3.2 ± 0.6 |
| C/C(Cl)=C/CNNC=S | 3.3 ± 0.6 |
| C=C([C@H](C)Cl)[C@@H](S)N=N | 15.8 ± 0.6 |
| C/C(Cl)=C1/CN[NH2+]C1[S-] | 21.7 ± 0.6 |

---

| isomer | energy |
|---|---|
| NO[C@@]12CCCS[C@@H]1CS[SiH2]2 | 0.0 |
| C=C1SCCCC1(ON)[SiH2]S | 16.0 ± 0.8 |
| C=CCC(ON)([SiH2]S)C(C)=S | 28.6 ± 0.8 |

---

| isomer | energy |
|---|---|
| CC1=CC=NCO1 | 0.0 |
| CC1C=CN=CO1 | 0.3 ± 0.5 |
| CC1N=CC=CO1 | 1.4 ± 0.5 |
| C/C=C\C=N/C=O | 5.8 ± 0.5 |
| C1=NCO[C@@H]2C[C@H]12 | 21.0 ± 0.5 |

---

| isomer | energy |
|---|---|
| NCCOC(S)C=O | 0.0 |
| NCCO/C(S)=C/O | 4.7 ± 0.6 |
| [NH3+]C[CH-]OC(S)C=O | 61.8 ± 0.6 |